Calculated start, saddle point and product (electronic energies, gas phase; ±1.4 kcal/mol)

O=C(F)C12C=C(Br)CN1C2 → O=C(F)C1=CC(Br)=CNC1

15
reactant, positions in Å
O 0.749 -1.175 2.706
C 0.965 -1.240 1.544
F 1.694 -2.240 1.026
C 0.530 -0.277 0.508
C -0.398 0.817 0.888
C -1.278 0.978 -0.096
Br -2.624 2.271 -0.191
C -1.083 -0.017 -1.208
N 0.097 -0.811 -0.817
C 1.332 -0.050 -0.732
H -0.334 1.373 1.809
H -0.913 0.463 -2.172
H -1.946 -0.674 -1.302
H 1.336 0.971 -1.096
H 2.223 -0.636 -0.900

15
transition state, 45.6 kcal/mol above the reactant
O 1.155 -0.614 2.957
C 1.337 -0.794 1.797
F 2.300 -1.648 1.384
C 0.643 -0.172 0.673
C -0.442 0.639 0.903
C -1.276 0.928 -0.186
Br -2.711 2.124 -0.040
C -1.237 0.004 -1.257
N -0.145 -0.887 -1.393
C 1.040 -0.314 -0.758
H -0.711 0.951 1.903
H -0.568 0.186 -2.243
H -2.178 -0.342 -1.670
H 1.262 0.675 -1.187
H 1.880 -0.980 -0.913

15
product, -21.8 kcal/mol relative to the reactant
O 1.328 -0.338 2.954
C 1.474 -0.502 1.788
F 2.590 -1.128 1.330
C 0.598 -0.105 0.688
C -0.558 0.538 0.975
C -1.481 0.829 -0.082
Br -3.013 1.864 0.262
C -1.341 0.175 -1.263
N -0.253 -0.614 -1.485
C 0.972 -0.320 -0.755
H -0.812 0.764 2.000
H -0.159 -1.021 -2.397
H -2.110 0.187 -2.022
H 1.456 0.582 -1.158
H 1.658 -1.154 -0.866

Changing bonds at start, saddle and product (Å; atoms numbered as listed): C4-N9 1.49, 2.32, 2.39; C8-H12 1.09, 1.20, 2.03; N9-H12 2.12, 1.43, 1.00


CC(O)/C=C\C(S)=N/N=S → C[C@@H](O)[C@H]1C=C(S)N=[N+]1[S-] (ring closure (ring of 5))

18
reactant, positions in Å
C 1.752 -0.992 -1.486
C 1.058 -0.075 -0.502
O 1.950 0.993 -0.222
C -0.203 0.490 -1.086
C -1.413 0.539 -0.519
C -1.785 0.039 0.814
S -3.213 -0.956 0.808
N -1.233 0.269 1.973
N -0.174 1.142 1.890
S 0.653 1.287 3.236
H 2.681 -1.357 -1.050
H 1.990 -0.447 -2.399
H 1.119 -1.841 -1.736
H 0.831 -0.630 0.412
H 1.526 1.535 0.452
H -0.097 0.910 -2.080
H -2.246 0.934 -1.088
H -3.256 -1.082 2.142

18
transition state, 11.2 kcal/mol above the reactant
C 1.616 -0.884 -1.435
C 1.202 -0.008 -0.264
O 2.239 0.931 -0.079
C -0.083 0.696 -0.643
C -1.359 0.155 -0.628
C -1.913 -0.233 0.595
S -3.420 -1.097 0.689
N -1.359 0.208 1.737
N -0.415 1.085 1.551
S 0.687 1.387 2.683
H 2.576 -1.342 -1.206
H 1.728 -0.282 -2.336
H 0.876 -1.662 -1.614
H 1.065 -0.634 0.621
H 2.047 1.436 0.723
H 0.111 1.493 -1.359
H -2.036 0.317 -1.458
H -3.623 -0.813 1.982

18
product, -23.2 kcal/mol relative to the reactant
C 1.476 -0.662 -1.597
C 1.302 -0.098 -0.204
O 2.387 0.761 0.027
C -0.040 0.663 -0.088
C -1.242 -0.078 -0.547
C -2.048 -0.225 0.519
S -3.591 -1.026 0.641
N -1.520 0.374 1.676
N -0.391 0.904 1.345
S 0.581 1.732 2.393
H 2.481 -1.068 -1.681
H 1.364 0.124 -2.345
H 0.759 -1.456 -1.798
H 1.278 -0.911 0.531
H 2.242 1.196 0.882
H 0.088 1.638 -0.562
H -1.412 -0.421 -1.553
H -3.770 -0.688 1.922

Bond lengths, start to saddle to product (Å; atoms in order): C4-N9 3.05, 2.25, 1.50